Calculated reactions, lowest barriers found (electronic energies, gas phase; products apart; from a machine-learned potential, ±0.6 kcal/mol)

Start: C[C@@H](F)C[C@H](F)[C@@H](C)[SiH3]

| product | barrier (kcal/mol) | reaction energy (kcal/mol) | kind |
|---|---|---|---|
| C/C=C\CC(C)F.F[SiH3] | 31.6 | -17.5 |  |
| CCC[C@H](F)[C@@H](C)[SiH2]F | 63.1 | -46.8 |  |